Substituent effects on [R]CC(=O)OC(C)=O with vinyl alcohol (addition), calculated (gas phase, electronic energies; relative to separate molecules; lowest routes found)

R = 2-furyl: C=CO.CC(=O)OC(=O)Cc1ccco1 → CC(=O)OC(O)(CC=O)Cc1ccco1

| R | barrier (kJ/mol) | reaction energy (kJ/mol) |
|---|---|---|
| fluoro | 61 ± 3 | -94 ± 3 |
| chloro | 74 ± 3 | -93 ± 3 |
| H | 76 ± 2 | -83 ± 2 |
| hydroxymethyl | 82 ± 2 | -74 ± 2 |
| difluoromethyl | 82 ± 4 | -80 ± 4 |
| silyl | 83 ± 3 | -82 ± 3 |
| oxiranyl | 85 ± 2 | -83 ± 2 |
| trimethylsilyl | 88 ± 4 | -69 ± 4 |
| dimethylphosphino | 88 ± 4 | -71 ± 4 |
| propargyl | 89 ± 2 | -80 ± 2 |
| 2-furyl | 96 ± 3 | -82 ± 3 |